Computed reactions and their energies (gas phase, electronic energies; products apart; closed-shell steps only; machine-learned potential, ±3 kJ/mol)

# C=CCN(C=O)CC(C)C
* C=CC.CC(C)/C=N/C=O, ΔE = 100 kJ/mol
* C=CC.CC(C)CN=C=O, ΔE = 35 kJ/mol
* CC(C)CN1C=CCOC1, ΔE = 56 kJ/mol
* C=CCN=C=O.CC(C)C, ΔE = 42 kJ/mol
* CC(C)C1CCCN1C=O, ΔE = -79 kJ/mol

* * *

# O=CN(CC1CO1)C[N+](=O)[O-]
* C=NCC1CO1.O=CON=O, ΔE = 119 kJ/mol
* O=CN(CON=O)CC1CO1, ΔE = 0 kJ/mol
* O=CN1CC2CO[N+]([O-])(C1)O2, ΔE = 64 kJ/mol
* O=CN1CN(O)O[C@H]1[C@H]1CO1, ΔE = 32 kJ/mol
* O=CN(/C=[N+](\[O-])O)CC1CO1, ΔE = 65 kJ/mol